Isomers, calculated energies in kcal/mol (electronic energies, gas phase; best shapes found; from a machine-learned potential, ±0.7 kcal/mol)

CC(=O)CCN(C)C  0
CCC(=O)CN(C)C  1
C=CC(O)CN(C)C  15
C=COC(C)N(C)C  18
C[C@@H]1O[C@@H]1CN(C)C  25

---

CC(=O)NCC(N)CC=O  0
CC(=O)NC[C@@H](N)[C@H]1CO1  23
C/C(O)=N/C[C@@H](N)[C@H]1CO1  33
C=C(O)NC[C@@H](N)[C@H]1CO1  49

---

CC(C)(N)C(O)(F)CC=N  0
CC(C)(N)C(C)(F)/C=[NH+]/[O-]  45
CC(C)(N)[C@@]1(F)C[C@H]1NO  58

---

C=C/C(C)=C(/Cl)CCS  0
C/C=C(/C)C1(Cl)CCS1  1
CC/C(C)=C(/Cl)CC=S  1